Easiest reactions found, calculated (gas phase, no zero-point energy; reactants and products apart; closed-shell steps only; machine-learned potential)

{"reactant": "FC(F)(F)c1ccc(C(Br)COc2ccccc2)cc1", "reactions_kcal_mol": [{"product": "Br.FC(F)(F)c1ccc(/C=C/Oc2ccccc2)cc1", "reaction_energy": 16.3, "barrier": 55.7, "error": 2.4, "type": "loss of hydrogen bromide"}]}


{"reactant": "CC(Br)C(=O)O.c1ccoc1", "reactions_kcal_mol": [{"product": "C[C@@H](Br)C(=O)O[C@@H]1C=COC1", "reaction_energy": 1.1, "barrier": 33.7, "error": 0.8, "type": "addition"}, {"product": "C[C@@H](Br)C(=O)O[C@@H]1CC=CO1", "reaction_energy": -2.3, "barrier": 37.0, "error": 0.8, "type": "addition"}, {"product": "C[C@@](Br)(C(=O)O)[C@H]1C=CCO1", "reaction_energy": -4.3, "barrier": 60.3, "error": 0.8, "type": "addition"}]}